Lowest calculated barriers found (gas phase, electronic energies; relative to separate molecules; from a machine-learned potential, ±0.03 eV)

Reactions of CCBCF.NOC1=COC1
1. CC[BH-]1[NH2+]OC12COC2CF; Ea = 0.49 eV, reaction energy -2.09 eV
2. CC[BH-](CF)C1(C=O)C[NH2+]O1; Ea = 0.92 eV, reaction energy -0.87 eV